Calculated reactions (gas phase, electronic energies; reactants and products apart; closed-shell steps only; from a machine-learned potential)

reactant: N#CCC[C:1]#[N:2].[ClH:3]
product: N#CCC[C:1](=[NH:2])[Cl:3]
bonds: broken Cl3–H4; formed C1–Cl3, N2–H4
barrier: 151 ± 2 kJ/mol
reaction energy: -20 ± 2 kJ/mol

reactant: C(C[C:3]#[N:4])[C:1]#[N:2].[ClH:5]
product: C1C/[C:3](=[N:4]/[Cl:5])[C:1]1=[NH:2]
bonds: broken Cl5–H6; formed C1–C3, N2–H6, N4–Cl5
barrier: 309 ± 2 kJ/mol
reaction energy: 174 ± 2 kJ/mol

reactant: N#CCC[C:1]#[N:2].[ClH:3]
product: N#CCC/[CH:1]=[N:2]/[Cl:3]
bonds: broken Cl3–H4; formed C1–H4, N2–Cl3
barrier: 323 ± 9 kJ/mol
reaction energy: 88 ± 2 kJ/mol

reactant: C/C([NH:3][CH2:2][CH3:1])=[CH:4]\CN
product: CC(=[NH:3])[CH2:4]CN.[CH2:1]=[CH2:2]
bonds: broken C1–H5, C2–N3; formed C4–H5
barrier: 235 ± 2 kJ/mol
reaction energy: 72 ± 2 kJ/mol

reactant: CCN/C(C)=[CH:1]/C[NH2:2]
product: CCN/C(C)=[C-:1]/C[NH3+:2]
bonds: broken C1–H3; formed N2–H3
barrier: 297 ± 2 kJ/mol
reaction energy: 294 ± 2 kJ/mol